Calculated reaction energies (gas phase, electronic energies; products apart; ±0.02 eV)

CC(=O)OC1CC=N1
1. C=C/N=C/OC(C)=O; energy change -0.40 eV
2. C[C@]1(O)O[C@H]2C=CN21; energy change 1.40 eV
3. CC(=O)C/C=N\C=O; energy change -0.39 eV
4. C=C(O)OC1CC=N1; energy change 1.09 eV
5. [C-]#[N+]C(C)OC(C)=O; energy change -0.32 eV

---

CCC(CN)NCF
1. C=NC(CC)CN.F; energy change 0.59 eV
2. CC[C-](C[NH3+])NCF; energy change 2.68 eV
3. C=C(CC)NCF.N; energy change 0.42 eV
4. CC/C=C/N.NCF; energy change 0.60 eV
5. CC.N/C=C\NCF; energy change 0.76 eV
6. CC[C-](CN)[NH2+]CF; energy change 2.60 eV
7. CC/C=N/CF.CN; energy change 0.89 eV
8. CC.NC/C=N/CF; energy change 0.81 eV
9. C=N.CCCNCF; energy change 1.01 eV